Isomers by computed energy, eV (gas phase, electronic energies; best shapes found; from a machine-learned potential, ±0.03 eV)

CCCO/C=C/CS < CCCOCC1CS1 < C=C(S)COCCC < CCCOC/C=C/S < CCCOC/C=C\S
0.00, 0.01, 0.07, 0.14, 0.15

C=C1CCC(=O)C1(Br)CC < CC1(Br)CCC(=O)C12CC2 < C=C1CCC(=O)C1(C)CBr < C=C1CC=C(O)C1(Br)CC < CC[C@@]1(Br)C(=O)[C@@H]2C[C@@]21C
0.00, 0.01, 0.02, 0.38, 0.98

C=CC[C@H]1C=C[C@H](SC)C=C1 < C=CC[C@@H]1C=CC=C[C@H]1SC < C=CCC1=C[C@@H]2[C@H](C1)[C@H]2SC
0.00, 0.01, 0.43

CCC1=NNCC(=O)C1=N < CCNC1(C#N)NCC1=O < CCNC1=C=NNCC1=O
0.00, 0.33, 2.09

C=C(N)C(P)/C=N/C < C=C(N)/C(P)=C/CN < C=NCC(P)C(=C)N < CC(=N)[C@@H](P)[C@@H]1CN1 < C=C(N)[C@@H](P)[C@@H]1CN1 < C[C@@]1(N)[C@@H](P)[C@@H]2CN21 < C=C(N)C(P)/C=[NH+]\[CH2-] < C=C(N)C(P)/C=[NH+]/[CH2-]
0.00, 0.13, 0.23, 0.40, 0.50, 0.88, 1.45, 1.50

CC1=C(C)OCCNC1 < C=C1CNCCOC1C < C[C@@H]1OCCN2C[C@]12C < CCC1(C)CN1CC=O < C=CN1C[C@]1(C)[C@H](C)O
0.00, 0.22, 0.37, 0.52, 0.58